Isomers by computed energy, kJ/mol (gas phase, electronic energies; best shapes found; machine-learned potential)

C=CCC(=O)CCC(=O)S(C)(=O)=O < C=C/C=C(/O)CCC(=O)S(C)(=O)=O < C=CCC1(O)CC=C(S(C)(=O)=O)O1
0, 25 ± 4, 27 ± 4

---

C/C(O)=[O+]\C(C)(C)C < C/C(O)=[O+]/CC(C)C < C[C@@H]1C[OH+][C@](C)(O)C1 < C=C([OH2+])OCC(C)C
0, 29 ± 1, 41 ± 1, 225 ± 1